Calculated relative energies of isomers, kcal/mol (gas phase, no zero-point energy; best shapes found; ±0.6 kcal/mol)

| isomer | energy |
|---|---|
| COCSCC(=N)O | 0 |
| COCSC(=N)CO | 12 |
| COCSC1(N)CO1 | 30 |

| isomer | energy |
|---|---|
| CC1=C(C)N(O)C1=O | 0 |
| C=C=C(O)/C(C)=N/O | 12 |
| CC(=C=O)C(C)N=O | 13 |
| CC1=C(O)C1(C)N=O | 44 |
| C=C1[C@@]2(C)N(O)[C@@]12O | 56 |

| isomer | energy |
|---|---|
| CC1=N[C@@H]2CCO[C@@H]2C1 | 0 |
| CC(C)=NC1=COCC1 | 22 |
| C=C(C)/N=C1/CCOC1 | 24 |
| C=C(C)NC1=CCOC1 | 27 |
| C=C/C(CO)=N/C(=C)C | 33 |
| C1CC(N=C2CC2)CO1 | 48 |
| CC(C)=N[C@@]12CO[C@@H]1C2 | 55 |

| isomer | energy |
|---|---|
| C=C(C)/C=[NH+]\[B-](F)(F)F | 0 |
| CC(C)=C=[NH+][B-](F)(F)F | 14 |
| CC1=C[NH+]([B-](F)(F)F)C1 | 15 |
| C/C(=C/NB(F)F)CF | 20 |
| C=C(C=[NH2+])C[B-](F)(F)F | 28 |
| C[C@@]1(F)C[C@@H]1NB(F)F | 30 |

| isomer | energy |
|---|---|
| CNCN(C)C=O | 0 |
| CN1CNC(O)C1 | 9 |
| CN1CNCC1O | 9 |
| CNCNCC=O | 16 |
| C=NCC(O)NC | 18 |
| [CH2-][NH2+]CN(C)C=O | 60 |
| C[NH+]1CN[CH-]C1O | 72 |

| isomer | energy |
|---|---|
| CC1=NC[C@@H]2O[C@H]12 | 0 |
| C=C=NCC(C)=O | 2 |
| C=C=N/C=C/CO | 16 |
| C=C=N/C=C\CO | 16 |
| [CH2-][N+]#CCCC=O | 27 |
| C=C=NCC1CO1 | 29 |
| CC#[N+][CH-]C1CO1 | 48 |

| isomer | energy |
|---|---|
| O=C(Cl)C1C=NC1=S | 0 |
| O=C(Cl)C1=CNC1=S | 1 |
| OC(Cl)=C=CN=C=S | 9 |
| O/C(Cl)=C1\C=NC1=S | 15 |

| isomer | energy |
|---|---|
| CC1=CON[SiH](C)O1 | 0 |
| CC(=O)[C@@H]1ON[Si@@H]1C | 34 |
| C=C(O)[C@@H]1ON[Si@@H]1C | 45 |
| C/[SiH]=N/O/C=C(/C)O | 65 |
| C=[SiH]NO/C=C(/C)O | 72 |

| isomer | energy |
|---|---|
| C[C@@H]1[C@H](O)C=CC1(C)C | 0 |
| CCC(C)(C)/C=C/C=O | 3 |
| CCC(C)(C)/C=C\C=O | 9 |
| CCC(C)(C)C=C=CO | 29 |

| isomer | energy |
|---|---|
| C=C=C(O)/C=N/C | 0 |
| C/N=C/C#CCO | 3 |
| C=NC=C=CCO | 4 |
| CNC=C=C=CO | 11 |
| CNC=C=C1CO1 | 25 |